Easiest reactions found, calculated (gas phase, electronic energies; reactants and products apart)

# C[C@@H]1[C@@H](C)[C@@H](O)S[C@H]1C
→ C[C@@H]([C@H](C)S)[C@@H](C)C=O: reaction energy +14.3 ± 0.6 kcal/mol   Ea = 47.4 ± 0.6 kcal/mol
→ C=C[C@H](C)[C@@H](C)[C@@H](O)S: reaction energy +24.0 ± 0.6 kcal/mol   Ea = 72.7 ± 0.6 kcal/mol
→ C/C(=C/O)[C@@H](C)[C@H](C)S: reaction energy +20.1 ± 0.6 kcal/mol   Ea = 76.1 ± 0.6 kcal/mol
→ CC[C@H](C)[C@@H](C)C(O)=S: reaction energy +4.3 ± 0.6 kcal/mol   Ea = 80.7 ± 2.1 kcal/mol

* * *

# CC(C)=C(CF)C(C)O
→ C=C(C(C)O)C(C)(C)F: reaction energy -5.1 ± 0.6 kcal/mol   Ea = 53.6 ± 0.7 kcal/mol
→ C=C(C)/C(=C/C)CF.O: reaction energy +10.9 ± 0.6 kcal/mol   Ea = 58.1 ± 0.6 kcal/mol
→ C=C(C)C(=C)C(C)O.F: reaction energy +11.2 ± 0.6 kcal/mol   Ea = 58.4 ± 0.7 kcal/mol
→ C=C(C)/C(=C\C)CF.O: reaction energy +11.6 ± 0.6 kcal/mol   Ea = 67.6 ± 0.6 kcal/mol
→ CC(C)[C@@]1(CF)O[C@@H]1C: reaction energy +8.8 ± 0.6 kcal/mol   Ea = 75.8 ± 0.6 kcal/mol

* * *

# CCC1(N=N)C=CCC1
→ CCC1=CCCC1.N#N: reaction energy -52.9 ± 0.6 kcal/mol   Ea = 12.8 ± 0.6 kcal/mol
→ CC[C@@]12CC=C[C@@H]1N2N: reaction energy +14.7 ± 0.6 kcal/mol   Ea = 37.4 ± 0.7 kcal/mol
→ C=C.N/N=C1\C=CCC1: reaction energy +18.3 ± 0.6 kcal/mol   Ea = 48.1 ± 0.6 kcal/mol
→ C=C.N=NC1=CCCC1: reaction energy +28.4 ± 0.6 kcal/mol   Ea = 59.9 ± 0.6 kcal/mol

* * *

# N#CC1=NPCC1
→ N#C[C-]1CCP=[NH+]1: reaction energy +10.8 ± 0.5 kcal/mol   Ea = 51.1 ± 0.5 kcal/mol
→ N#CC1(N=P)CC1: reaction energy +30.9 ± 0.5 kcal/mol   Ea = 68.5 ± 2.1 kcal/mol
→ C=C(C#N)/N=P\C: reaction energy +15.6 ± 0.5 kcal/mol   Ea = 97.4 ± 0.5 kcal/mol

* * *

# C#CC/C(Cl)=C(/S)C(C)C=C
→ C#CC/C(Cl)=C1/SCCC1C: reaction energy -23.1 ± 0.8 kcal/mol   Ea = 49.0 ± 2.1 kcal/mol

* * *

# CN(C)C(=O)Cl.C[C@@H]1N2C[C@]12O
→ C=NC(C)C(=O)C(=O)N(C)C.Cl: reaction energy -38.9 ± 0.8 kcal/mol   Ea = 34.3 ± 0.9 kcal/mol
→ CC1C(=O)N1CC(=O)N(C)C.Cl: reaction energy -23.1 ± 0.8 kcal/mol   Ea = 54.5 ± 0.8 kcal/mol

* * *

# CC1=C(OC(O)=C=CCl)C1
→ C=C(C)[C]OC(O)=C=CCl: reaction energy +1.4 ± 0.7 kcal/mol   Ea = 23.5 ± 0.7 kcal/mol
→ CC1CC1=O.O=C=C=CCl: reaction energy -13.8 ± 0.7 kcal/mol   Ea = 32.2 ± 0.7 kcal/mol
→ CC1=C(O)C1.O=C=C=CCl: reaction energy +6.0 ± 0.7 kcal/mol   Ea = 47.8 ± 0.7 kcal/mol

* * *

# C1CS[SiH2]1.C=C1C=CC=N1
→ C=C1CC=CN1[SiH]1CCS1: reaction energy -39.1 ± 0.7 kcal/mol   Ea = 33.8 ± 0.7 kcal/mol
→ C=C1CC=CN1C1C[SiH2]S1: reaction energy -13.4 ± 0.7 kcal/mol   Ea = 49.8 ± 2.1 kcal/mol